[1,2] shift of a group, calculated reaction energy and barrier (gas phase, no zero-point energy; closed-shell steps only)

(reaction energy, barrier; eV)
C=C(C)[C@@]1(N=O)N[C@H]1C → C=C(C)C1=[N+]([O-])NC1C: 0.02 ± 0.03, 1.86 ± 0.09
CN(C)C1=CC([O-])(F)C=CC1=O → CN(C)C1=CC(=O)C(F)C=C1[O-]: -0.10 ± 0.04, 0.20 ± 0.04
CCCSCF → [CH2-][S+](F)CCC: 1.34 ± 0.02, 2.62 ± 0.02
N#Cc1[nH]cc(Br)c1C#N → [C-]#[N+]c1c(Br)c[nH]c1C#N: 1.05 ± 0.03, 2.64 ± 0.03
NOC(=O)CO → O=C(CO)[NH2+][O-]: 1.23 ± 0.02, 1.57 ± 0.02
CC1N=C(ON=O)C(=O)O1 → C[n+]1coc([O-])c1ON=O: 1.31 ± 0.03, 3.31 ± 0.03
CN(C)C1=CC([O-])(F)C=CC1=O → CN(C)C1=C([O-])C=CC(=O)C1F: 0.18 ± 0.04, 0.38 ± 0.04
FC#CC1CCS1 → F[C]C1=CCCS1: 0.05 ± 0.02, 2.06 ± 0.02
N=C1OCNOC1(F)C(=O)Cl → N=C1OC[NH+]([O-])C1(F)C(=O)Cl: 0.97 ± 0.03, 2.37 ± 0.09